Substituent effects on [R]C1C=CCC1 with dimethylamine (addition), calculated (electronic energies, gas phase; relative to separate molecules; lowest routes found; ±0.7 kcal/mol)

R = methoxy: CNC.COC1C=CCC1 → CO[C@@H]1CC[C@H](N(C)C)C1

barrier, reaction energy (kcal/mol)
R = trifluoromethyl, 43.5, -19.8
R = 2-thienyl, 43.7, -18.7
R = methoxy, 46.1, -19.4
R = ethynyl, 46.7, -19.6
R = methylthio, 47.4, -18.2